Retro-[4+2] cycloaddition, calculated barrier and reaction energy (gas phase, electronic energies; products apart; closed-shell steps only)

barrier, reaction energy in kcal/mol
- CC[C@]1(F)SN[C@H](C)N=C1F → C/C=N/C(F)=C(\F)CC.N=S: 60 ± 1, 61 ± 2
- ClC1=NCNCS1 → C=N.C=NC(=S)Cl: 41 ± 1, 40 ± 1
- C=C1ONC2C=C12 → C=C=C1C=C1.N=O: 53 ± 1, 43 ± 1
- COC1=C(C)C(O)CCN1C → C/N=C(OC)/C(C)=C/O.C=C: 59 ± 1, 32 ± 1
- O[SiH2]C1=C=CCNO1 → C#CC(=O)[SiH2]O.C=N: 13 ± 1, -30 ± 1
- NC1N=COPN1 → N/C=N/C=O.N=P: 32 ± 1, 39 ± 1